Lowest calculated barriers found (electronic energies, gas phase; products apart, ions in contact; closed-shell steps only)

Reactions of CO/C(=N\N)C(=O)C(C)F
1. C[NH2+]/N=C(\[O-])C(=O)C(C)F; activation energy 2.51 ± 0.09 eV, energy change -0.01 ± 0.03 eV  ([1,4] shift of a group)
2. C=CC(=O)/C(=N/N)OC.F; activation energy 2.71 ± 0.03 eV, energy change 0.51 ± 0.03 eV  (loss of hydrogen fluoride)
3. C=O.CC(F)C(=O)/C=N/N; activation energy 4.10 ± 0.03 eV, energy change 0.75 ± 0.03 eV  (loss of formaldehyde)


Reactions of CC(C)=CC(C)SCS
1. C=S.CC(C)=CC(C)S; activation energy 1.72 ± 0.03 eV, energy change 1.14 ± 0.03 eV
2. CC(C)=CC(C)[SH+]C[S-]; activation energy 1.84 ± 0.03 eV, energy change 1.74 ± 0.03 eV  ([1,3] hydrogen shift)
3. C=C(C)/C=C/C.SCS; activation energy 2.05 ± 0.03 eV, energy change 0.92 ± 0.03 eV


Reactions of CSC1=C[C@]2(Cl)CC[C@@]1(C)O2
1. C=C.CSc1cc(Cl)oc1C; activation energy 1.79 ± 0.03 eV, energy change 0.92 ± 0.03 eV  (retro-[4+2] cycloaddition)
2. CSC1=C(C)CC[C@]2(Cl)O[C@H]12; activation energy 2.27 ± 0.03 eV, energy change 0.33 ± 0.03 eV  ([1,3] shift of a group)
3. C=C[C@@]1(C)OC(Cl)=C[C@@H]1SC; activation energy 3.32 ± 0.03 eV, energy change 0.51 ± 0.03 eV
4. C=C1OC(Cl)(CC)C=C1SC; activation energy 4.29 ± 0.03 eV, energy change 0.03 ± 0.03 eV


Reactions of CCC[C@H](OC)[C@@H](Br)SC
1. CCC[C@H](SC)[C@@H](Br)OC; activation energy 2.66 ± 0.03 eV, energy change -0.21 ± 0.03 eV
2. CC/C=C/C(Br)SC.CO; activation energy 3.27 ± 0.03 eV, energy change 0.65 ± 0.03 eV  (loss of methanol)
3. [CH2-][OH+][C@@H](CCC)[C@@H](Br)SC; activation energy 3.87 ± 0.03 eV, energy change 3.40 ± 0.03 eV  ([1,2] hydrogen shift)


Reactions of CC(=O)C[C+](C)Cc1ccccc1
1. CC1=[O+]C[C@]23CC=C[C@@H]4C[C@@]2(C1)[C@@H]43; activation energy 3.96 ± 0.02 eV, energy change 1.24 ± 0.03 eV


Reactions of CSC(C)S/C=C/C(N)N
1. C=CSC.NC(N)CC=S; activation energy 2.15 ± 0.03 eV, energy change 0.95 ± 0.03 eV
2. CSC(C)S/C=C/C=N.N; activation energy 2.53 ± 0.03 eV, energy change 0.46 ± 0.03 eV  (loss of ammonia)
3. CS[C@H](C)[C@@H](C=S)C(N)N; activation energy 2.62 ± 0.09 eV, energy change 0.00 ± 0.03 eV  ([1,3] shift of a group)
4. CC=S.CS/C=C/C(N)N; activation energy 3.11 ± 0.03 eV, energy change 1.01 ± 0.03 eV


Reactions of C[C@@H](F)N([C@@H](C)Br)[C@H](C)S
1. CC(F)[NH+](C(C)[S-])C(C)Br; activation energy 1.58 ± 0.03 eV, energy change 1.32 ± 0.03 eV  ([1,3] hydrogen shift)
2. C=CN([C@@H](C)F)[C@@H](C)Br.S; activation energy 2.46 ± 0.03 eV, energy change 0.85 ± 0.03 eV  (loss of hydrogen sulfide)
3. C=C[NH+](C(C)F)C(C)S.[Br-]; activation energy 3.36 ± 0.03 eV, energy change 1.77 ± 0.03 eV  (loss of bromide)
4. C.C[C@@H](F)N(C=S)[C@@H](C)Br; activation energy 3.66 ± 0.09 eV, energy change 0.31 ± 0.03 eV  (loss of methane)


Reactions of CNCC(C)(F)/C(=C/S)CN
1. CNC[C@](C)(F)[C@H](C=S)CN; activation energy 2.76 ± 0.03 eV, energy change 0.05 ± 0.03 eV  ([1,3] hydrogen shift)
2. C=NC.CC(F)/C(=C/S)CN; activation energy 4.51 ± 0.03 eV, energy change 0.94 ± 0.03 eV